Calculated reaction path (gas phase, no zero-point energy; ±3 kJ/mol)

COC1(CO)CCOCS1 → COC(CO)CCOC=S

22
reactant, positions in Å
C -0.61 2.53 0.40
O 0.27 1.45 0.67
C -0.17 0.18 0.28
C -1.53 -0.20 0.87
O -2.65 0.34 0.20
C 0.90 -0.79 0.81
C 1.03 -2.05 -0.01
O 1.64 -1.82 -1.28
C 1.38 -0.55 -1.81
S -0.31 0.02 -1.55
H -1.52 2.47 1.00
H -0.88 2.56 -0.66
H -0.06 3.44 0.66
H -1.56 0.19 1.89
H -1.59 -1.29 0.92
H -2.76 -0.15 -0.62
H 1.85 -0.26 0.84
H 0.64 -1.05 1.84
H 1.67 -2.77 0.50
H 0.05 -2.52 -0.17
H 2.05 0.20 -1.39
H 1.54 -0.60 -2.89

22
transition state, 230 kJ/mol above the reactant
C -0.03 2.61 0.83
O 0.67 1.33 0.94
C 0.08 0.21 0.79
C -1.41 0.06 0.62
O -1.94 0.84 -0.40
C 0.93 -0.97 1.03
C 0.91 -2.05 -0.10
O 1.40 -1.55 -1.29
C 0.47 -0.66 -1.93
S -1.15 -1.28 -2.32
H -0.02 3.03 1.83
H -1.03 2.47 0.44
H 0.57 3.20 0.15
H -1.85 0.34 1.59
H -1.61 -1.00 0.45
H -1.88 0.24 -1.21
H 1.94 -0.66 1.25
H 0.50 -1.47 1.91
H 1.57 -2.85 0.23
H -0.11 -2.44 -0.23
H 0.37 0.22 -1.25
H 1.01 -0.30 -2.81

22
product, 16 kJ/mol relative to the reactant
C -0.08 2.60 1.13
O 0.46 1.33 1.42
C 0.05 0.32 0.52
C -1.45 0.02 0.62
O -2.25 0.86 -0.20
C 0.89 -0.90 0.87
C 0.88 -1.99 -0.18
O 1.52 -1.52 -1.39
C 0.81 -1.25 -2.47
S -0.80 -1.33 -2.69
H 0.40 3.31 1.80
H -1.16 2.63 1.28
H 0.12 2.88 0.09
H -1.76 0.19 1.65
H -1.64 -1.03 0.38
H -2.13 0.56 -1.11
H 1.91 -0.57 1.04
H 0.53 -1.33 1.81
H 1.48 -2.83 0.14
H -0.12 -2.33 -0.43
H 0.27 0.64 -0.50
H 1.48 -0.94 -3.26

Bond lengths, start to saddle to product (Å; atoms in order): C3–S10 1.85, 3.66, 3.71; C9–H21 1.09, 1.12, 2.78; C3–H21 2.77, 2.06, 1.10